Lowest calculated barriers found (electronic energies, gas phase; reactants and products apart; closed-shell steps only)

{"reactant": "C=CP(C)CC(=C)N", "reactions_kj_mol": [{"product": "C=C(N)CC/C=P\\C", "barrier": 124, "reaction_energy": 21, "error": 2, "type": "[3,3] sigmatropic shift"}, {"product": "CC1CC(=N)CP1C", "barrier": 173, "reaction_energy": -86, "error": 2}, {"product": "CP1C[C-]2CC1C[NH2+]2", "barrier": 204, "reaction_energy": 159, "error": 3}, {"product": "C=C1CP(C)C(C)N1", "barrier": 265, "reaction_energy": -55, "error": 9}, {"product": "C=CP(C)CC(C)=N", "barrier": 269, "reaction_energy": -13, "error": 2, "type": "[1,3] hydrogen shift"}, {"product": "C=CP(C)/C=C(/[CH2-])[NH3+]", "barrier": 315, "reaction_energy": 203, "error": 2, "type": "[1,3] hydrogen shift"}]}

{"reactant": "CC1(OC(=O)Br)C=C1F", "reactions_kj_mol": [{"product": "CC1=CC1(F)OC(=O)Br", "barrier": 73, "reaction_energy": -51, "error": 3, "type": "[3,3] sigmatropic shift"}, {"product": "CC1=C(F)C1OC(=O)Br", "barrier": 78, "reaction_energy": -10, "error": 3, "type": "[3,3] sigmatropic shift"}, {"product": "CC1=CC1(F)Br.O=C=O", "barrier": 85, "reaction_energy": -110, "error": 3, "type": "loss of carbon dioxide"}]}

{"reactant": "C=CC(C)(NO)[SiH2]CN", "reactions_kj_mol": [{"product": "CC1(NO)CCNC[SiH2]1", "barrier": 227, "reaction_energy": -57, "error": 3}, {"product": "C[C@@H]1NC[SiH2][C@@]1(C)NO", "barrier": 272, "reaction_energy": -53, "error": 3}, {"product": "CC1([SiH2]CN)CCON1", "barrier": 310, "reaction_energy": -47, "error": 3}]}

{"reactant": "CCC(=N)S.COC=C1CC1", "reactions_kj_mol": [{"product": "CCC(=S)NC(OC)C1CC1", "barrier": 65, "reaction_energy": -175, "error": 3, "type": "addition"}, {"product": "CCC(=S)NC1(COC)CC1", "barrier": 132, "reaction_energy": -169, "error": 3, "type": "addition"}, {"product": "CC[C@@](N)(S)[C@H](OC)C1=CC1", "barrier": 198, "reaction_energy": 4, "error": 3, "type": "addition"}]}